Computed reactions, easiest found (gas phase, no zero-point energy; relative to separate molecules; products apart, ions in contact; closed-shell steps only; machine-learned potential)

**CO[C@@](C)(CO)[C@H](C)C=N**

| product | reaction energy (kcal/mol) | barrier (kcal/mol) |
|---|---|---|
| C/C=C/N.C=C(CO)OC | 23.6 ± 0.7 | 59.2 ± 0.7 |
| C/C(C=N)=C(/C)CO.CO | 16.2 ± 0.7 | 61.8 ± 0.7 |
| C[C@@H]1[CH-][NH2+]CO[C@@]1(C)CO | 45.0 ± 0.7 | 68.6 ± 2.2 |
| COC(C)(CO)/C(C)=C/N | -0.9 ± 0.7 | 72.3 ± 0.7 |
| C=O.CO[C@H](C)[C@H](C)C=N | 19.8 ± 0.7 | 100.2 ± 0.7 |
| CCC(C)(COC=N)OC | -3.5 ± 0.7 | 100.6 ± 0.7 |
| CC[C@H](C=N)[C@@](C)(O)CO | -15.6 ± 0.7 | 109.7 ± 2.1 |

**C#CCBN=C**

| product | reaction energy (kcal/mol) | barrier (kcal/mol) |
|---|---|---|
| B=NCC=C=C | 1.8 ± 0.4 | 21.9 ± 0.4 |
| C#CC[BH2-][N+]#C | 23.6 ± 0.4 | 44.9 ± 0.4 |
| C=NB1CC1=C | 10.0 ± 0.4 | 52.1 ± 0.4 |

**C=CC1=NCC(=O)OC1**

| product | reaction energy (kcal/mol) | barrier (kcal/mol) |
|---|---|---|
| C=CC(=C)N=C.O=C=O | 1.0 ± 0.6 | 54.5 ± 0.6 |
| C=CC1=NC=C(O)OC1 | 16.2 ± 0.6 | 68.6 ± 0.6 |
| C=C/C(C=O)=N/CC=O | 25.1 ± 0.6 | 74.3 ± 0.7 |
| C/C=C1/COC(=O)C=N1 | -1.6 ± 0.6 | 75.0 ± 0.7 |

**ClC1CONS1.ClCOC1C=C1**

| product | reaction energy (kcal/mol) | barrier (kcal/mol) |
|---|---|---|
| ClCO[C@@H]1C[C@@H]1N1OC[C@H](Cl)S1 | -40.8 ± 0.8 | 68.9 ± 0.9 |

**CC(=O)C/C=[NH+]\C(C)(C)C**

| product | reaction energy (kcal/mol) | barrier (kcal/mol) |
|---|---|---|
| C.CC(=O)/C=C/[NH+]=C(C)C | 17.0 ± 0.7 | 72.9 ± 0.7 |

**CC1CCCC[SiH2]1**

| product | reaction energy (kcal/mol) | barrier (kcal/mol) |
|---|---|---|
| C=CCCC(C)[SiH3] | 28.1 ± 0.5 | 81.9 ± 0.5 |
| C=CCCCC[SiH3] | 26.9 ± 0.5 | 90.2 ± 0.5 |
| C=CC(C)[SiH2]CC | 18.7 ± 0.5 | 94.3 ± 2.1 |
| C[SiH]1CCCCC1 | -10.9 ± 0.5 | 105.0 ± 2.1 |